Isomers by computed energy, kcal/mol (gas phase, electronic energies; best shapes found)

| isomer | energy |
|---|---|
| PN/C=C\S | 0.0 |
| P/N=C/CS | 2.4 ± 0.3 |
| PN/C=C/S | 2.5 ± 0.3 |
| [PH2]#[N+]CC[S-] | 54.6 ± 2.0 |